Computed reactions and their energies (gas phase, no zero-point energy; relative to separate molecules; ±0.6 kcal/mol)

Reactant: C=NC1=C(F)CC1C
Product: C=N/C(=C\C)C(=C)F
Reaction energy: -7.3 kcal/mol

Reactant: C=NC1=C(F)CC1C
Product: C=N/C(=C/C)C(=C)F
Reaction energy: -5.2 kcal/mol

Reactant: C=NC1=C(F)CC1C
Product: C=CCC(F)=C=NC
Reaction energy: 12.3 kcal/mol

Reactant: C=NC1=C(F)CC1C
Product: C[C@@H]1C[C@]2(F)CN=C12
Reaction energy: 26.2 kcal/mol

Reactant: C=NC1=C(F)CC1C
Product: C/N=C1/[C@]2(F)C[C@]12C
Reaction energy: 27.8 kcal/mol

Reactant: C=NC1=C(F)CC1C
Product: C=N[C@@]12C[C@@H]1C[C@H]2F
Reaction energy: 8.5 kcal/mol

Reactant: C=NC1=C(F)CC1C
Product: C/N=C1\C(F)=CC1C
Reaction energy: 0.6 kcal/mol

Reactant: C=NC1=C(F)CC1C
Product: CC/N=C1\[C@@H]2C[C@]12F
Reaction energy: 29.8 kcal/mol

Reactant: PC=C=C1NN1.S=CNS
Product: PC#CC1(SCNS)NN1
Reaction energy: -18.4 kcal/mol

Reactant: C=CCCC(=S)CC
Product: C=CCSC(=C)CC
Reaction energy: 5.7 kcal/mol

Reactant: C=CCCC(=S)CC
Product: CCC1CC=CCS1
Reaction energy: -15.5 kcal/mol

Reactant: C=CCCC(=S)CC
Product: CCC1=CCCCS1
Reaction energy: -19.1 kcal/mol

Reactant: C=CCCC(=S)CC
Product: CCC1CCC=CS1
Reaction energy: -18.0 kcal/mol

Reactant: C=CCCC(=S)CC
Product: CC1CCCCC1=S
Reaction energy: -22.5 kcal/mol